Calculated reactions, lowest barriers found (electronic energies, gas phase; products apart; closed-shell steps only; machine-learned potential, ±0.7 kcal/mol)

Reactant: C=CCCC(C)C(C)(C)N
Product: C=CCCCC.CC(C)=N
Barrier: 99 kcal/mol
Reaction energy: 14 kcal/mol